Calculated reactions (electronic energies, gas phase; ±0.6 kcal/mol)

Reactions of C=C(Br)C1=CCC1=C

| product | barrier (kcal/mol) | kind |
|---|---|---|
| C=C=C(C=C)C(=C)Br | 41 | ring opening |
| C=C1CC2CC(Br)=C12 | 56 | ring closure (ring of 4) |
| BrC1=C2[C@@H]3C[C@]23CC1 | 78 |  |
| C=C(Br)C1=C(C)C=C1 | 85 | [1,5] hydrogen shift |